Calculated relative energies of isomers, kcal/mol (gas phase, electronic energies; best shapes found; from a machine-learned potential, ±0.7 kcal/mol)

| isomer | energy |
|---|---|
| CCC(=O)CCNCN=O | 0.0 |
| CC/C(O)=C/CNCN=O | 8.2 |
| CCC1=CCNCN(O)O1 | 26.2 |
| CC=C=CCNCN(O)O | 50.3 |

| isomer | energy |
|---|---|
| CC1(C=O)CCSC1 | 0.0 |
| C=C(C=O)CCSC | 16.8 |
| CSC/C=C1\CC1O | 48.8 |

| isomer | energy |
|---|---|
| CCCC1(CF)CCCPO1 | 0.0 |
| CCCC(CF)CCCP=O | 5.6 |
| CCC/C(=C\F)CCCPO | 10.8 |
| CCC/C(=C/F)CCCPO | 11.4 |

| isomer | energy |
|---|---|
| CO[C@@H]1CN[C@H](CCCl)N1 | 0.0 |
| COC(CN)/N=C/CCCl | 7.8 |
| COC(CN)N/C=C/CCl | 10.4 |

| isomer | energy |
|---|---|
| NC(CS)N(O)CO | 0.0 |
| NC(S)CN(O)CO | 5.4 |
| [NH3+]C([S-])CN(O)CO | 22.4 |

| isomer | energy |
|---|---|
| BN1C=C(S)C(CC)C(=N)C1 | 0.0 |
| BNCC(=N)C(C=C=S)CC | 19.6 |
| BNCC(=N)C(C#CS)CC | 32.0 |
| BNC[C@@]1(N)C(=C=S)[C@@H]1CC | 35.6 |